[R]c1ccccn1 with hydrogen cyanide ([4+2] cycloaddition): calculated barriers for 11 substituents R (gas phase, no zero-point energy; relative to separate molecules; lowest routes found; ±0.7 kcal/mol)

R = trifluoromethyl: C#N.FC(F)(F)c1ccccn1 → FC(F)(F)C1=N[C@@H]2C=C[C@H]1N=C2

| R | barrier (kcal/mol) | reaction energy (kcal/mol) |
|---|---|---|
| H | 41.0 | 16.6 |
| carboxymethyl | 42.1 | 17.0 |
| trifluoromethoxy | 40.6 | 16.2 |
| methoxy | 39.8 | 14.2 |
| oxiranyl | 40.8 | 15.7 |
| hydroxymethyl | 39.6 | 14.7 |
| bromo | 40.2 | 15.8 |
| trifluoromethyl | 41.4 | 17.0 |
| methylthio | 39.1 | 12.7 |
| acetyl | 40.5 | 16.3 |
| fluoro | 41.5 | 18.0 |